Computed reactions, easiest found (electronic energies, gas phase; products apart; closed-shell steps only)

reaction, barrier, reaction energy (kJ/mol)
CC#C/N=C(/N)Cl>>CC#CN=C=N.Cl,166 ± 2,92 ± 2
CC#C/N=C(/N)Cl>>CC#CNC(=N)Cl,206 ± 2,21 ± 2
CC#C/N=C(/N)Cl>>N/C(Cl)=N/C1=CC1,315 ± 2,82 ± 2
CC#C/N=C(/N)Cl>>C=C=C=NC(N)Cl,364 ± 2,85 ± 2
C#CC1CN=CO1>>C#CC1CN1C=O,235 ± 2,66 ± 2
C#CC1CN=CO1>>O=CN1C=C=CC1,286 ± 2,101 ± 2
C#CC1CN=CO1>>[C-]#[N+]CC(O)C#C,291 ± 2,78 ± 2
C#CC1CN=CO1>>C=NC1C=C=CO1,371 ± 9,211 ± 2
C#CC1CN=CO1>>C=C=CCN=C=O,428 ± 9,-63 ± 2
CC1(C)CC=CC(=O)O1>>C=C(C)C/C=C\C(=O)O,247 ± 2,51 ± 2
CC1(C)CC=CC(=O)O1>>C=CC=C=O.CC(C)=O,268 ± 2,178 ± 2
CC1(C)CC=CC(=O)O1>>CC(C)(O)/C=C\C=C=O,292 ± 2,138 ± 2
CC1(C)CC=CC(=O)O1>>CC1(C)CC=C=C(O)O1,301 ± 2,240 ± 2
CC1(C)CC=CC(=O)O1>>CC(C)=C/C=C\C(=O)O,315 ± 2,24 ± 2
CC1(C)CC=CC(=O)O1>>CC(=O)/C=C\CC(C)=O,377 ± 2,64 ± 2
CC1(C)CC=CC(=O)O1>>CC1(C)C=CC=C(O)O1,380 ± 2,73 ± 2